Computed reactions, easiest found (electronic energies, gas phase; relative to separate molecules; ±0.5 kcal/mol)

reaction, reaction energy, barrier (kcal/mol)
CCC=[N+]=[N-].O>>CCC[N+](=[N-])O  +19  39
CCC=[N+]=[N-].O>>CCC(O)N=N  -13  46